Calculated relative energies of isomers, kJ/mol (gas phase, electronic energies; best shapes found; from a machine-learned potential)

isomer,energy
C[C@@H]1C[C@@]12OCN=C2F,0
C[C@@H]1CN2CO[C][C@@]12F,184 ± 9
CC1CN2COC1=C2F,313 ± 9

isomer,energy
C=CCO[Si](C)(C)Cl,0
C[Si](C)(Cl)OC1CC1,25 ± 2
C[Si](C)(Cl)CCC=O,53 ± 2
C[Si](C)(Cl)/C=C/CO,105 ± 2
C[Si](C)(Cl)/C=C\CO,114 ± 2
C[Si](C)(Cl)CC1CO1,145 ± 2